Calculated reactions and barriers (gas phase, no zero-point energy; relative to separate molecules; from a machine-learned potential, ±4 kJ/mol)

CC(C=[CH2:4])=[CH2:3].C[C:1](CN=C=O)=[CH2:2] → CC1=C[CH2:4][CH2:2][C:1](C)(CN=C=O)[CH2:3]1 ([4+2] cycloaddition): formed C1–C3, C2–C4; ΔE -186 kJ/mol, Ea = 110 kJ/mol